Partners for COCCBr: lowest calculated barriers found (gas phase, no zero-point energy; reactants and products apart; closed-shell steps only)

| partner | products | barrier (kJ/mol) | reaction energy (kJ/mol) |
|---|---|---|---|
| dimethylborane | COCC(Br)B(C)C.[H][H] | 137 ± 2 | -3 ± 2 |
| isoprene | C/C=C(/C)CC(CBr)OC | 202 ± 9 | -95 ± 3 |
| 1-methoxybutadiene | COC/C=C\CC(CBr)OC | 220 ± 9 | -77 ± 3 |
| hydrogen chloride | CCl.OCCBr | 237 ± 2 | -20 ± 2 |
| formic acid | COC=O.OCCBr | 261 ± 2 | -5 ± 2 |
| silane | CCBr.CO[SiH3] | 276 ± 2 | -159 ± 2 |